Calculated reaction energies (gas phase, no zero-point energy; reactants and products apart; closed-shell steps only; from a machine-learned potential, ±0.7 kcal/mol)

{"reactant": "C=CC(=O)C[Si](C)(C)C.[SiH4]", "reactions_kcal_mol": [{"product": "C/C=C(/C[Si](C)(C)C)O[SiH3]", "reaction_energy": -39.7, "type": "addition"}, {"product": "C=CC(C[Si](C)(C)C)O[SiH3]", "reaction_energy": -32.5, "type": "addition"}, {"product": "C[Si](C)(C)C/C(O)=C/C[SiH3]", "reaction_energy": -19.2, "type": "addition"}, {"product": "C[Si](C)(C)CC(=O)CC[SiH3]", "reaction_energy": -30.8, "type": "addition"}, {"product": "C=CC(O)([SiH3])C[Si](C)(C)C", "reaction_energy": -6.5, "type": "addition"}]}

---

{"reactant": "CC(=O)/C=C/[SiH3].CNC", "reactions_kcal_mol": [{"product": "CN(C)C(C)(O)/C=C/[SiH3]", "reaction_energy": -8.9, "type": "addition"}, {"product": "C.CN(C)C(=O)/C=C/[SiH3]", "reaction_energy": -15.2}]}

---

{"reactant": "CC[C@@]12O[C@]1(C)CC[C@@H]2Br", "reactions_kcal_mol": [{"product": "Br.CC[C@]12C=CC[C@@]1(C)O2", "reaction_energy": 24.3, "type": "loss of hydrogen bromide"}, {"product": "C=C1CC[C@H](Br)[C@@]1(O)CC", "reaction_energy": -3.7}, {"product": "CC[C@@]1(O)C(C)=CC[C@@H]1Br", "reaction_energy": -6.7}, {"product": "C/C=C1/[C@@H](Br)CC[C@@]1(C)O", "reaction_energy": -5.0}, {"product": "C/C=C1\\[C@@H](Br)CC[C@@]1(C)O", "reaction_energy": -6.0}]}

---

{"reactant": "CCC(C)(Cl)O[SiH3]", "reactions_kcal_mol": [{"product": "C/C=C(/C)O[SiH3].Cl", "reaction_energy": 19.8, "type": "loss of hydrogen chloride"}, {"product": "C/C=C(\\C)O[SiH3].Cl", "reaction_energy": 20.1, "type": "loss of hydrogen chloride"}, {"product": "C=C(Cl)CC.O[SiH3]", "reaction_energy": 19.9}, {"product": "C/C=C(/C)Cl.O[SiH3]", "reaction_energy": 17.3}]}